Calculated relative energies of isomers, kJ/mol (gas phase, no zero-point energy; best shapes found)

| isomer | energy |
|---|---|
| O=[S+]/N=C1/NC(Cl)ON1[O-] | 0 |
| O=[S+]NC1=NC(Cl)ON1[O-] | 66 ± 9 |
| O=NOC(Cl)NC#[N+]S[O-] | 84 ± 3 |

| isomer | energy |
|---|---|
| C[C@@H]1[Si@H](O)[C@]1(C)CC=S | 0 |
| C[C@@H]1[Si@@H]2O[C@@H](S)C[C@]12C | 2 ± 3 |
| C[C@H]([SiH]=O)[C@@H](C)CC=S | 5 ± 3 |
| C[C@@H]1[Si@H](O)[C@]1(C)/C=C/S | 5 ± 3 |
| C[C@@H]1[Si@@H]2OSCC[C@]12C | 23 ± 3 |

| isomer | energy |
|---|---|
| N=C(CCN)c1ccc(N)cc1 | 0 |
| N=C1CCNC12C=CC(N)=CC2 | 104 ± 4 |
| N=C1C=CC(C(=N)CCN)=CC1 | 124 ± 4 |

| isomer | energy |
|---|---|
| C=C1SC(=C=CC)C1(C)C | 0 |
| C#CC(C)(C)C(=S)/C=C/C | 20 ± 3 |
| C#CC(C)(C)C(S)=C=CC | 88 ± 3 |
| C#CC(C)(C)C1=C(CC)S1 | 132 ± 3 |

| isomer | energy |
|---|---|
| CC(=N)c1ccc(N)cc1 | 0 |
| C/N=C/c1ccc(N)cc1 | 32 ± 3 |
| CC(=N)C1=CCC(=N)C=C1 | 114 ± 3 |

| isomer | energy |
|---|---|
| C/C=C/C(=N)CSC | 0 |
| C=CCC(=N)CSC | 16 ± 2 |
| CSCC(=N)C1CC1 | 33 ± 2 |
| CS/C=C(/N)C1CC1 | 52 ± 2 |
| CSCC(N)=C1CC1 | 88 ± 2 |

| isomer | energy |
|---|---|
| C/C(N)=C/C(=O)O | 0 |
| C/C(N)=C\C(=O)O | 25 ± 2 |
| CC(=N)CC(=O)O | 32 ± 2 |
| C=C1CC(O)(O)N1 | 172 ± 2 |

| isomer | energy |
|---|---|
| CC1=C(C)OC(N)C1 | 0 |
| CC(=O)C(C)CC=N | 4 ± 2 |
| C/C(N)=C(\C)CC=O | 27 ± 2 |
| CC(=O)/C(C)=C\CN | 37 ± 2 |
| C/C(O)=C(\C)CC=N | 44 ± 2 |
| C=C(C)C(C)OC=N | 57 ± 2 |

| isomer | energy |
|---|---|
| C/C=C(\C)CNC=O | 0 |
| C/C=C(/C)CNC=O | 3 ± 2 |
| C=CC1(C)CNCO1 | 76 ± 2 |
| C[C@@H]1[C@H]2NC[C@]1(C)O2 | 106 ± 2 |
| C=C=C(C)CNCO | 165 ± 2 |

| isomer | energy |
|---|---|
| CC(C)C(C)(C)C=N | 0 |
| C/C(N)=C(\C)C(C)C | 2 ± 2 |
| C=C(N)C(C)C(C)C | 4 ± 2 |
| CC(C)C(C)CC=N | 7 ± 2 |
| CC(C)[C@@]1(C)C[C@H]1N | 44 ± 2 |